Lowest calculated barriers found (electronic energies, gas phase; closed-shell steps only; ±0.7 kcal/mol)

CC/C(CS)=C(\C)CON

| product | barrier (kcal/mol) | reaction energy (kcal/mol) |
|---|---|---|
| CC[C@@]1([C@@H](C)CON)CS1 | 54.7 | -3.7 |
| CC[C@@H](CS)[C@]1(C)CON1 | 86.3 | +5.3 |